Isomers, calculated energies in kJ/mol (gas phase, no zero-point energy; best shapes found; from a machine-learned potential)

isomer,energy
CC[C@@H](Br)/C(O)=C\[C@@H](C)Br,0
C/C=C/[C@](O)(Br)[C@H](Br)CC,8 ± 3
CC[C@@H](Br)[C@]1(Br)O[C@H]1CC,65 ± 3

isomer,energy
C[C@H]1C[C@H](C)[C@@](N)(O)[C@H]1C,0
CC[C@@]1(O)N[C@@H](C)C[C@@H]1C,10 ± 3
C=CC[C@H](C)[C@@](N)(O)CC,74 ± 3

isomer,energy
O=C1C=CCC=C1,0
C#CC(=O)CC=C,196 ± 1
C=CCC=C=C=O,201 ± 1
C=CC1C=C1C=O,277 ± 1
C1#C[C@H]2C[C@H]2CO1,437 ± 1

isomer,energy
CC(Br)C(=N)CNN,0
CC(Br)/C(N)=C/NN,4 ± 2
CC(Br)/C(N)=C\NN,11 ± 2
C[C@H](Br)[C@]1(N)CNN1,43 ± 2